Computed reactions, easiest found (gas phase, no zero-point energy; products apart; from a machine-learned potential, ±0.6 kcal/mol)

From C=C(N)C(C)(F)CN

| product | barrier (kcal/mol) | reaction energy (kcal/mol) |
|---|---|---|
| C=C(N)C(=C)CN.F | 53.1 | 16.1 |
| C[C@@]1(F)CN[C@]1(C)N | 60.5 | 6.8 |
| CC(=N)C(C)(F)CN | 65.3 | -3.8 |
| C=C(CN)C(C)=N.F | 74.1 | 11.3 |
| C=C(N)C(C)F.C=N | 107.7 | 25.4 |